Computed reactant, transition state and product (electronic energies, gas phase; ±0.5 kcal/mol)

COC[O+](C)CN → COC[NH2+]COC ([1,3] shift of a group)

Start (Å)
C -0.597 1.416 0.085
O 0.495 0.374 0.855
C 1.870 0.785 0.634
N -1.860 1.025 0.258
H -0.305 2.301 0.632
H -0.223 1.361 -0.928
H 2.146 0.619 -0.404
H 1.928 1.834 0.900
H 2.495 0.196 1.297
H -2.323 0.438 -0.411
H -2.374 1.285 1.080
C 0.292 -1.072 0.653
O 0.657 -1.481 -0.588
C -0.389 -1.599 -1.555
H -0.761 -1.230 0.884
H 0.941 -1.526 1.396
H -1.259 -2.089 -1.117
H 0.002 -2.214 -2.356
H -0.665 -0.626 -1.964

Saddle point (Å), 15.5 kcal/mol above the start
C 0.002 1.517 -0.087
O 0.889 0.755 0.698
C 2.187 1.343 0.761
N -1.285 0.861 0.013
H -0.006 2.548 0.281
H 0.321 1.520 -1.133
H 2.634 1.396 -0.233
H 2.133 2.343 1.191
H 2.794 0.710 1.400
H -1.873 1.125 -0.767
H -1.766 1.168 0.850
C -0.189 -1.581 0.662
O 0.007 -2.021 -0.487
C -1.139 -2.221 -1.379
H -1.193 -1.435 1.036
H 0.685 -1.441 1.277
H -1.957 -2.649 -0.809
H -0.785 -2.894 -2.147
H -1.390 -1.244 -1.776

Product (Å), -14.1 kcal/mol from the start
C 0.427 1.076 0.185
O 1.215 0.701 1.249
C 2.559 1.183 1.125
N -0.871 0.384 0.448
H 0.231 2.151 0.153
H 0.796 0.723 -0.780
H 3.032 0.758 0.241
H 2.568 2.271 1.068
H 3.079 0.858 2.018
H -1.599 0.755 -0.162
H -1.136 0.588 1.413
C -0.772 -1.135 0.258
O -0.480 -1.413 -1.042
C -1.619 -1.505 -1.906
H -1.726 -1.543 0.596
H 0.046 -1.447 0.897
H -2.328 -2.233 -1.517
H -1.243 -1.831 -2.868
H -2.108 -0.536 -2.028

Changing bonds at start, saddle and product (Å; atoms numbered as listed): O2-C12 1.47, 2.57, 2.88; N4-C12 3.03, 2.75, 1.53


C=C1CC=C(O)C(=C)C1SC → C=C1C=C(C)C(O)=CC1.C=S

Start (Å)
C 2.041 -1.274 -1.595
C 0.902 -1.059 -0.938
C -0.383 -1.768 -1.270
C -1.560 -0.838 -1.239
C -1.503 0.390 -0.706
O -2.558 1.262 -0.695
C -0.292 0.931 -0.087
C -0.178 2.224 0.239
C 0.809 -0.059 0.177
S 0.497 -0.999 1.721
C 0.517 0.343 2.918
H 2.090 -1.978 -2.414
H 2.949 -0.752 -1.326
H -0.294 -2.232 -2.254
H -0.546 -2.579 -0.553
H -2.494 -1.191 -1.661
H -3.296 0.849 -1.150
H 0.734 2.603 0.679
H -0.989 2.915 0.063
H 1.758 0.465 0.297
H 0.360 -0.117 3.892
H -0.281 1.055 2.722
H 1.480 0.850 2.915

Saddle point (Å), 38.8 kcal/mol above the start
C 2.081 -1.467 -1.725
C 0.961 -1.048 -1.127
C -0.366 -1.734 -1.310
C -1.532 -0.793 -1.218
C -1.426 0.409 -0.636
O -2.472 1.276 -0.467
C -0.159 0.920 -0.119
C -0.128 2.013 0.781
C 0.974 0.113 -0.227
S 0.860 -0.905 1.827
C 0.344 0.329 2.843
H 2.072 -2.303 -2.411
H 3.028 -0.982 -1.535
H -0.377 -2.265 -2.262
H -0.473 -2.491 -0.525
H -2.496 -1.136 -1.575
H -3.266 0.862 -0.813
H 0.816 2.544 0.855
H -1.006 2.642 0.840
H 1.936 0.575 -0.049
H -0.625 0.228 3.319
H -0.066 1.354 1.879
H 1.084 0.902 3.392

Product (Å), +19.5 kcal/mol from the start
C 2.028 -1.287 -2.238
C 1.064 -0.840 -1.419
C -0.235 -1.587 -1.233
C -1.368 -0.715 -0.776
C -1.135 0.474 -0.206
O -2.115 1.287 0.305
C 0.215 1.024 -0.057
C 0.387 2.289 0.721
C 1.243 0.379 -0.644
S 0.628 -1.343 2.547
C -0.798 -0.705 2.933
H 1.890 -2.174 -2.840
H 2.977 -0.772 -2.312
H -0.496 -2.109 -2.154
H -0.074 -2.360 -0.472
H -2.379 -1.099 -0.848
H -2.967 0.885 0.119
H 1.430 2.599 0.717
H -0.225 3.090 0.307
H 2.238 0.803 -0.590
H -1.721 -1.056 2.479
H 0.068 2.150 1.755
H -0.889 0.110 3.643

Changing bonds at start, saddle and product (Å; atoms numbered as listed): C9-S10 1.83, 2.30, 3.68; C11-H22 1.09, 1.47, 3.21; C8-H22 2.75, 1.28, 1.09


NO[C@@]1(Cl)S[C@@H]1N → Cl.N=CC(=S)ON (loss of hydrogen chloride)

Start (Å)
N -0.877 1.748 -1.520
O -1.040 0.491 -0.838
C 0.141 0.151 -0.232
Cl 1.378 -0.340 -1.400
S 0.684 1.102 1.189
C -0.003 -0.659 0.985
N 0.770 -1.806 1.187
H -1.588 2.334 -1.097
H -1.190 1.539 -2.462
H -1.011 -0.721 1.368
H 1.691 -1.726 0.781
H 0.837 -2.055 2.161

Saddle point (Å), 14.9 kcal/mol above the start
N -0.911 1.856 -1.336
O -1.092 0.635 -0.583
C -0.044 0.428 0.202
Cl 1.351 -0.469 -1.449
S 0.823 1.497 1.135
C -0.120 -0.705 1.127
N 0.621 -1.766 1.013
H -1.762 1.854 -1.890
H -0.155 1.595 -1.975
H -0.824 -0.632 1.943
H 1.221 -1.799 0.179
H 0.686 -2.436 1.759

Product (Å), -3.6 kcal/mol from the start
N -0.397 1.829 -1.253
O -0.434 0.611 -0.503
C -0.120 0.699 0.771
Cl 0.650 -1.798 -2.382
S 0.365 2.025 1.586
C -0.195 -0.636 1.423
N -0.188 -1.697 0.723
H 0.002 1.499 -2.127
H 0.299 2.409 -0.781
H -0.204 -0.607 2.509
H 0.222 -1.753 -1.151
H -0.206 -2.527 1.310

Bond lengths, start to saddle to product (Å; atoms in order): C3-Cl4 1.77, 2.34, 4.09; S5-C6 1.90, 2.40, 2.72; N7-H11 1.01, 1.03, 1.92; Cl4-H11 2.60, 2.11, 1.30